Calculated reactions, lowest barriers found (gas phase, electronic energies; products apart; from a machine-learned potential, ±0.6 kcal/mol)

reaction, reaction energy, barrier (kcal/mol)
C=NC(C)(O)C[SiH2]O -> C=NC(=C)C.O[SiH2]O | -8.1 | 32.8
C=NC(C)(O)C[SiH2]O -> C=N.CC(=O)C[SiH2]O | 9.8 | 39.6
C=NC(C)(O)C[SiH2]O -> CC1(O)C[SiH2]OCN1 | -6.9 | 43.1
C=NC(C)(O)C[SiH2]O -> C/N=C(/C)O.C=[SiH]O | 36.7 | 62.7
C=NC(C)(O)C[SiH2]O -> C=N/C(C)=C/[SiH2]O.O | 16.9 | 62.9
C=NC(C)(O)C[SiH2]O -> C=NC(C)=O.C[SiH2]O | 8.1 | 83.0
C=NC(C)(O)C[SiH2]O -> C.C=NC(=O)C[SiH2]O | 4.4 | 87.2